Calculated reactions, lowest barriers found (gas phase, electronic energies; relative to separate molecules; products apart, ions in contact; closed-shell steps only)

# C=P(C)(C)C.FC(F)CCBr

| product | barrier (kcal/mol) | reaction energy (kcal/mol) | kind |
|---|---|---|---|
| CP(C)(C)(C)C(Br)CC(F)F | 25.8 ± 0.8 | 1.7 ± 0.8 | addition |
| CP(C)(C)(F)CC(F)CCBr | 55.5 ± 0.8 | -41.2 ± 0.8 |  |
| CC(F)(F)CCBr.CP(C)C | 61.8 ± 0.8 | -32.8 ± 0.8 |  |

* * *

# CC1C=N1.O=C1CC1(S)Br

| product | barrier (kcal/mol) | reaction energy (kcal/mol) | kind |
|---|---|---|---|
| Br.CC1C=N1.O=C1CC1=S | 33.5 ± 0.7 | 26.2 ± 0.7 | loss of hydrogen bromide |

* * *

# CC(S)Br.c1ccoc1

| product | barrier (kcal/mol) | reaction energy (kcal/mol) | kind |
|---|---|---|---|
| C[C@@H](Br)S[C@H]1C=CCO1 | 34.9 ± 0.6 | -5.7 ± 0.6 | addition |
| C[C@@H](Br)S[C@H]1C=COC1 | 43.0 ± 0.7 | -6.2 ± 0.6 | addition |
| C[C@@H](Br)S[C@H]1CC=CO1 | 47.9 ± 0.7 | -8.0 ± 0.6 | addition |

* * *

# C[C@@H]1ON[C@H](O)[C@H]1ON=O

| product | barrier (kcal/mol) | reaction energy (kcal/mol) | kind |
|---|---|---|---|
| C[C@H](ON)[C@@H](C=O)ON=O | 44.7 ± 0.7 | 9.1 ± 0.7 |  |
| CC1=CC(O)NO1.O=NO | 57.8 ± 0.7 | 10.4 ± 0.7 |  |
| C[C@@H]1ON=C[C@H]1ON=O.O | 59.2 ± 0.7 | 3.7 ± 0.7 | loss of water |
| CC1ONC=C1ON=O.O | 67.1 ± 0.7 | 21.4 ± 0.7 | loss of water |
| CC1C=C(O)NO1.O=NO | 68.3 ± 0.7 | 17.7 ± 0.7 |  |

* * *

# NC[C@@H]1[C@@H](Br)[C@H]2CC[C@@H]12

| product | barrier (kcal/mol) | reaction energy (kcal/mol) | kind |
|---|---|---|---|
| C=C[C@H](CN)[C@@H](Br)C=C | 49.7 ± 2.1 | -2.5 ± 0.6 |  |
| NC[C@H]1C=CCC[C@@H]1Br | 59.4 ± 2.1 | -29.7 ± 0.6 |  |
| C=C1[C@@H](Br)[C@H]2CC[C@@H]12.N | 67.5 ± 0.7 | 15.5 ± 0.6 | loss of ammonia |

* * *

# CCBr.NO

| product | barrier (kcal/mol) | reaction energy (kcal/mol) | kind |
|---|---|---|---|
| Br.CCON | 52.4 ± 0.4 | 4.6 ± 0.4 |  |
| CC[NH2+]O.[Br-] | 55.9 ± 0.3 | -15.8 ± 0.4 | substitution at carbon |
| CBr.CON | 107.7 ± 0.3 | 11.3 ± 0.3 |  |

* * *

# C#CN=C=C=C=O

| product | barrier (kcal/mol) | reaction energy (kcal/mol) | kind |
|---|---|---|---|
| O=C1C#CN=C=C1 | 69.1 ± 0.8 | 65.8 ± 0.7 | ring closure (ring of 6) |
| C#CC1=NC1=C=O | 72.6 ± 2.4 | 35.5 ± 0.6 |  |

* * *

# C=C=C(N=C)O/C=N/N

| product | barrier (kcal/mol) | reaction energy (kcal/mol) | kind |
|---|---|---|---|
| C=C=C=NCN(N)C=O | 24.7 ± 0.7 | -14.8 ± 0.6 | [3,3] sigmatropic shift |
| C=C1CN=C1O/C=N/N | 27.3 ± 0.6 | -18.8 ± 0.6 | ring closure (ring of 4) |
| C=NC#CCN(N)C=O | 29.9 ± 0.6 | -16.2 ± 0.6 | [3,3] sigmatropic shift |
| C#C/C(=N\C)O/C=N/N | 38.5 ± 0.6 | -7.5 ± 0.6 | [1,5] hydrogen shift |
| C=NC#CC.NN=C=O | 47.6 ± 0.6 | -0.1 ± 0.6 |  |
| C#N.CC#CO/C=N/N | 47.7 ± 0.7 | 11.0 ± 0.6 | loss of hydrogen cyanide |